Calculated barriers (electronic energies, gas phase; from a machine-learned potential)

From O=C1C(=C=C=S)C2=C1C2

| product | barrier (kJ/mol) | kind |
|---|---|---|
| O=C=C1CC1=C=C=C=S | 89 ± 9 | ring opening |
| O=C=C(C=C=S)C1=C=C1 | 252 ± 5 |  |

---

From O=C1NC(=O)P2NC12

| product | barrier (kJ/mol) | kind |
|---|---|---|
| O=c1c[nH+]pc([O-])[nH]1 | 156 ± 9 | ring opening |
| O=C1N=C(O)C2NP12 | 219 ± 2 | [1,3] hydrogen shift |
| O=C1N=C(O)P2NC12 | 220 ± 2 | [1,3] hydrogen shift |
| O=c1cn[pH]c(=O)[nH]1 | 280 ± 3 |  |
| O=C1N[C@]2(O)[C@H]3N2P13 | 310 ± 3 |  |
| O=C1N[C@]2(O)N3[C@H]1P32 | 333 ± 2 |  |
| O=CNC(=O)P1C=N1 | 395 ± 9 |  |

---

From C=C[C@H]1C=C(Cl)[C@]1(C)S

| product | barrier (kJ/mol) | kind |
|---|---|---|
| C=C/C=C/C(Cl)=C(\C)S | 110 ± 3 | ring opening |
| C=C/C=C\C(Cl)=C(\C)S | 138 ± 3 | ring opening |
| C/C=C/C=C(/Cl)C(C)=S | 182 ± 3 |  |
| C=C[C@H]1C[C@]2(Cl)S[C@]12C | 232 ± 3 |  |
| C=CC/C=C(/Cl)C(C)=S | 258 ± 3 |  |

---

From C/C=C(\SN)N(O)CC

| product | barrier (kJ/mol) | kind |
|---|---|---|
| C=C.CC/C(=N/O)SN | 212 ± 3 | loss of ethylene |
| CCN1[C@H](C)[C@]1(O)SN | 234 ± 9 |  |
| C/C=N\C(=C\C)SN.O | 246 ± 9 | loss of water |
| CC/C(SN)=[N+](/[O-])CC | 248 ± 3 | [1,4] hydrogen shift |
| C/C=C(\SN)N(C)CO | 373 ± 3 |  |